Isomers, calculated energies in eV (gas phase, electronic energies; best shapes found; ±0.03 eV)

CCC(F)(C#CBr)OC=C=S < CCC(F)(C#CBr)OC1=CS1 < CCC(F)(C#CBr)[O+]=C=C[S-]
0.00, 1.11, 1.70